Calculated reactions, lowest barriers found (electronic energies, gas phase; reactants and products apart; closed-shell steps only; machine-learned potential)

From N#CC(=O)N1SC1=O
1. N#Cc1nsc(=O)o1; activation energy 58 ± 2 kJ/mol, reaction energy -147 ± 2 kJ/mol


From NC(=O)C1C=CC=CC=C1
1. NC(=O)[C@H]1[C@@H]2C=CC=C[C@@H]21; activation energy 35 ± 3 kJ/mol, reaction energy +3 ± 3 kJ/mol
2. NC(=O)[C@@H]1[C@@H]2C=CC=C[C@@H]21; activation energy 52 ± 3 kJ/mol, reaction energy +27 ± 3 kJ/mol
3. NC(=O)C1=CC=CCC=C1; activation energy 154 ± 3 kJ/mol, reaction energy -11 ± 3 kJ/mol
4. N=C(O)C1C=CC=CC=C1; activation energy 193 ± 3 kJ/mol, reaction energy +49 ± 3 kJ/mol
5. O=C1N[C@@H]2C=CC[C@H]1C=C2; activation energy 297 ± 3 kJ/mol, reaction energy -5 ± 3 kJ/mol


From C[O+]=C1C=CC(=CCSC(C)=O)C=C1
1. COc1ccc(/C=C\[SH+]C(C)=O)cc1; activation energy 226 ± 4 kJ/mol, reaction energy +103 ± 4 kJ/mol
2. COC1=CC/C(=C\C=[S+]\C(C)=O)C=C1; activation energy 273 ± 4 kJ/mol, reaction energy +77 ± 4 kJ/mol


From C#C/C(C)=C\CF
1. C=C=C(C)/C=C/F; activation energy 204 ± 2 kJ/mol, reaction energy -6 ± 2 kJ/mol
2. C=CC(C)=C=CF; activation energy 284 ± 2 kJ/mol, reaction energy +7 ± 2 kJ/mol
3. C#CC(=C)C=C.F; activation energy 314 ± 2 kJ/mol, reaction energy +46 ± 2 kJ/mol


From C/C=N/OC(Cl)OC
1. CC#N.COC(O)Cl; activation energy 230 ± 3 kJ/mol, reaction energy -140 ± 2 kJ/mol
2. C=CNOC(Cl)OC; activation energy 293 ± 2 kJ/mol, reaction energy +56 ± 2 kJ/mol


From COC(C)(C)[BH2-][OH+]CN=C=S
1. CN=C=S.COC(C)(C)BO; activation energy 260 ± 4 kJ/mol, reaction energy -139 ± 3 kJ/mol


From CNSC(=O)O.FC#CN1N=CS1
1. CNSC(=O)O/C(F)=C/N1N=CS1; activation energy 85 ± 4 kJ/mol, reaction energy -204 ± 4 kJ/mol


From S[Si@@H]1O[C@H]1Cl
1. O=C[SiH](S)Cl; activation energy 111 ± 2 kJ/mol, reaction energy -115 ± 1 kJ/mol
2. S=[SiH]OCCl; activation energy 170 ± 1 kJ/mol, reaction energy -98 ± 2 kJ/mol
3. S=[Si]1OC1Cl.[H][H]; activation energy 214 ± 2 kJ/mol, reaction energy +123 ± 2 kJ/mol
4. Cl.[O-]C=[Si]=[SH+]; activation energy 220 ± 2 kJ/mol, reaction energy +149 ± 2 kJ/mol